Isomers by computed energy, kcal/mol (gas phase, electronic energies; best shapes found; from a machine-learned potential, ±0.6 kcal/mol)

C=C1CC=C(F)/C1=C\N  0.0
C=CC(F)=C=C(C)C=N  29.9
NC1C2=C1C(F)=CCC2  45.3
C=C/C(F)=C1\C(=C)C1N  50.0

NC1CBCS1  0.0
N/C=C\BCS  5.1
SC[BH-]1CC=[NH+]1  7.4
[NH2+]=C1C[BH2-]CS1  9.9
N=CCBCS  15.6

O=C(Cl)[C@]1(O)C[C@@H](O)C[C@H]1P  0.0
C[C@@](O)(C(=O)Cl)[C@H](P)CC=O  9.4
O=C(Cl)C(=O)CC(O)CCP  9.6

C=C[C-]1[NH+]=C2SC21  0.0
C/C=C1\C2=C([S-])[NH+]21  8.5
C/C=C1/NC2=C1S2  23.3

CC(=O)OCNC=N  0.0
CC(=O)OC/N=C/N  0.0
C=NC(N)OC(C)=O  8.6
C=C1OCNC(N)O1  25.8
C=C(O)OC/N=C/N  27.3

CC1=NCC(O)=C(S)C1  0.0
C=C(S)C(=O)/C(C)=N\C  18.6
C=C(S)C(=O)C/N=C/C  18.9
C=N/C(C)=C(\O)C(=C)S  24.4
CC(=S)C1(O)CN=C1C  25.5
C=C1S[C@]2(C)NC[C@]12O  30.6
C=C(S)C1(O)CN=C1C  33.4
C=C(S)[C@]12CN[C@@]1(C)O2  48.2

CC(/C(CN)=N/N)=C(\F)Br  0.0
CN(N)C(=C=C(F)Br)CN  31.2
CN(N)C1(/C=C(/F)Br)CN1  32.1
C=[N+](N)[C-](/C=C(/F)Br)CN  40.7

C/C=C/[C@H]1S[C@@]1(Br)[C@@H](C)S  0.0
C/C=C/C(S)/C(Br)=C(\C)S  3.8
CC[C@H]1[C@H](S)[C@]1(Br)C(C)=S  7.7
C=C(S)[C@@]1(Br)[C@@H](C)C[C@H]1S  9.1
C=C[C@H]1[C@H](S)[C@]1(Br)[C@@H](C)S  11.5

CN1CNC(F)CC1=S  0.0
CC(=S)N(C)C/N=C/F  14.9
CN1CNC(F)C=C1S  15.7
CC(=S)N(C)C/N=C\F  15.8
C/N=C/NC(F)CC=S  22.5
C[NH+]1CNC(F)C=C1[S-]  28.9

N=C1OCCCC1O  0.0
NC1=C(O)CCCO1  6.8
N=C=C(O)CCCO  36.2